[R]CC=O with hydrogen chloride: calculated barriers for 6 substituents R (gas phase, electronic energies; relative to separate molecules; closed-shell steps only; lowest routes found; machine-learned potential)

R = phenyl: Cl.O=CCc1ccccc1 → Cc1ccccc1.O=CCl

barrier, kcal/mol
CC(=O)NCC=O.Cl → CNC(C)=O.O=CCl: 52.5 ± 0.6
Cl.O=CCc1ccccc1 → Cc1ccccc1.O=CCl: 54.3 ± 0.7
COCCC=O.Cl → CCOC.O=CCl: 57.9 ± 0.5
CC=O.Cl → C.O=CCl: 58.8 ± 0.3
Cl.O=CCC(F)F → CC(F)F.O=CCl: 60.3 ± 0.5
Cl.O=CCOC(F)(F)F → COC(F)(F)F.O=CCl: 62.8 ± 0.6